Isomers, calculated energies in kcal/mol (gas phase, no zero-point energy; best shapes found; from a machine-learned potential, ±0.5 kcal/mol)

isomer,energy
O=C1C=C(O)CN1,0.0
NCC(=O)C=C=O,21.6
NCC#CC(=O)O,34.9
NCC(O)=C=C=O,40.6
O=C=CC1(O)CN1,49.9
NCC(=O)C#CO,57.9

isomer,energy
CCC(=O)OC1=NOCC1,0.0
C/C=C(\N=O)OC(=O)CC,20.7
C/C=C(/O)OC1=NOCC1,21.1
C=CC(N=O)OC(=O)CC,25.2
CCC(=O)OC1=CC[OH+][N-]1,59.8